Calculated relative energies of isomers, eV (gas phase, no zero-point energy; best shapes found; machine-learned potential)

isomer,energy
N=CC/C(O)=C(/P)C(Cl)Br,0.00
CC(N)C(=O)/C(P)=C(\Cl)Br,0.05 ± 0.03
NCCC(=O)/C(P)=C(\Cl)Br,0.08 ± 0.03
N[C@H]1C[C@@]1(O)[C@H]1P[C@]1(Cl)Br,0.84 ± 0.03
N[C@H]1C[C@@]1(O)/C(P)=C(\Cl)Br,0.88 ± 0.03
N[C@H]1C[C@]12O[C@@]2(P)[C@@H](Cl)Br,1.74 ± 0.03

---

isomer,energy
C=C(OC)C(CS)=C(C)C,0.00
COC1=C(CS)C(C)(C)C1,0.24 ± 0.03
C=[O+][C-](C)C(CS)=C(C)C,1.86 ± 0.03

---

isomer,energy
C#C/C(=P\C)C(S)Cl,0.00
C#C[C@]1(PC)S[C@H]1Cl,0.15 ± 0.02
C#CC(Cl)(C=S)PC,0.34 ± 0.02
CPC1=C=CSC1Cl,1.05 ± 0.09

---

isomer,energy
C/C=C/C=C=CBr,0.00
C=CCC=C=CBr,0.27 ± 0.02
C[C@H]1C[C@@H]1C#CBr,0.65 ± 0.02
C[C@]12C[C@H]1/C2=C\Br,0.85 ± 0.02
C[C@H]1[C@@H]2/C(=C/Br)[C@H]12,0.90 ± 0.02

---

isomer,energy
COCCC(=O)CCl,0.00
COC/C=C(\O)CCl,0.29 ± 0.02
COCC/C(O)=C\Cl,0.34 ± 0.02
COC/C=C(/O)CCl,0.49 ± 0.02

---

isomer,energy
N#C/C=C\C(N)NO[SiH3],0.00
N=C1N[C@H]2NO[C@H]2[C@H]1[SiH3],0.93 ± 0.03
N#C[C@H]([SiH3])[C@@H]1ON[C@@H]1N,1.27 ± 0.03